Computed reactions, easiest found (gas phase, electronic energies; products apart; machine-learned potential, ±0.7 kcal/mol)

{"reactant": "CCC[C@H]1NC[C@@H](S)NS1", "reactions_kcal_mol": [{"product": "CCC[C@H]1NC[C@@H]([S-])[NH2+]S1", "barrier": 35.0, "reaction_energy": 21.5, "type": "[1,3] hydrogen shift"}, {"product": "CCC/C=N/CC(S)NS", "barrier": 44.7, "reaction_energy": 13.3}, {"product": "CCCC1NC=CNS1.S", "barrier": 49.4, "reaction_energy": 18.5, "type": "loss of hydrogen sulfide"}, {"product": "CC[C@@H]1CSN[C@H](S)CN1", "barrier": 87.3, "reaction_energy": 2.1}]}